Calculated barriers for different R in [R]c1ccco1 with hydrogen sulfide (addition) (electronic energies, gas phase; relative to separate molecules; lowest routes found; ±3 kJ/mol)

R = propargyl: C#CCc1ccco1.S → C#CCC1=CCC(S)O1

| R | barrier (kJ/mol) | reaction energy (kJ/mol) |
|---|---|---|
| cyclobutyl | 204 | -18 |
| trimethylsilyl | 205 | -11 |
| dimethylphosphino | 207 | -15 |
| silyl | 212 | -10 |
| H | 212 | -13 |
| propargyl | 215 | -20 |
| acetamido | 220 | -26 |
| cyanomethyl | 222 | -20 |
| dihydroxyboryl | 226 | 1 |